Loss of hydrogen: 6 computed examples (gas phase, no zero-point energy; closed-shell steps only; machine-learned potential, ±2 kJ/mol)

barrier in kJ/mol
C[BH2-][NH2+]CSC → C[BH2-]/[NH+]=C/SC.[H][H]: 441
N/N=C(\O)OCCO → N=NC(=O)OCCO.[H][H]: 326
C=C=C1CN=NC1 → C=C=C1C=NN=C1.[H][H]: 277
C1=CNCC1 → C1=CCN=C1.[H][H]: 283
CC1C[BH2-][NH+]2CC12C → C=C1CNBCC1C.[H][H]: 191
OCOC1CC=CC1 → O=COC1CC=CC1.[H][H]: 346